[1,3] hydrogen shift, calculated (electronic energies, gas phase; closed-shell steps only)

barrier, reaction energy in kcal/mol
CS(=O)CSCCl>>[CH2-][S+](O)CSCCl  50.8 ± 0.5  29.1 ± 0.5
CC1(C)CC(=N)NP1>>CC1(C)CC(N)=NP1  48.6 ± 0.6  0.5 ± 0.6
CS(=O)(=O)C1=CC1c1ccc(F)cc1>>CS(=O)(=O)C1=C(c2ccc(F)cc2)C1  77.2 ± 1.0  -6.6 ± 1.0
O=C(O)C1C=C1Br>>OC(O)=C1C=C1Br  80.5 ± 0.5  41.1 ± 0.5
CC(=O)CCSCS>>C/C(O)=C\CSCS  69.5 ± 0.6  10.0 ± 0.6
C[C@H](F)[C@]1(F)CN1N>>C[C@H](F)[C@]1(F)[CH-]N1[NH3+]  60.6 ± 0.6  54.3 ± 0.6
CS(=O)C1=CC1c1ccc(Cl)cc1>>[CH2-][S+](O)C1=CC1c1ccc(Cl)cc1  51.7 ± 0.9  29.5 ± 0.9
CC(=O)CCSCC(=O)O>>CC(=O)CCSC=C(O)O  75.6 ± 0.7  20.9 ± 0.7
C=C(O)OC(C)[SiH3]>>CC(=O)OC(C)[SiH3]  46.7 ± 0.5  -27.9 ± 0.5
O=C(O)CC1=CC1CCl>>OC(O)=CC1=CC1CCl  70.3 ± 0.6  16.7 ± 0.6
CC1(N)SCOC=C1O>>CC1(N)SCOCC1=O  64.9 ± 0.6  -4.7 ± 0.6
NC(N)=C=C(O)[SiH3]>>N=C(N)/C=C(/O)[SiH3]  37.2 ± 0.5  -22.4 ± 0.5
O=[N+]([O-])CSCCCl>>[O-]/[N+](O)=C\SCCCl  61.0 ± 0.6  10.4 ± 0.6
CC(=O)C1C=C1S>>C=C(O)C1C=C1S  68.2 ± 0.5  11.6 ± 0.5
CS(=O)(=O)CSCC(F)F>>C=S(=O)(O)CSCC(F)F  63.5 ± 0.7  46.1 ± 0.7
COC(=O)C1C=C1C(C)=O>>C=C(O)C1=CC1C(=O)OC  69.6 ± 0.4  8.8 ± 0.4
CC(=O)OC1=CC1B(O)O>>C=C(O)OC1=CC1B(O)O  79.4 ± 0.7  27.2 ± 0.7
NC1=C2[C@H](C1)[C@]2(F)Br>>N=C1C[C@H]2[C@@H]1[C@@]2(F)Br  37.1 ± 0.6  -36.4 ± 0.6
O=CC1C=C1>>OC=C1C=C1  77.7 ± 0.2  19.8 ± 0.2
CC(=O)NC1C=C1C(C)=O>>CC(=O)C1=CC1/N=C(\C)O  46.3 ± 0.7  11.5 ± 0.7
CC(Br)C(=O)C(C)(O)O>>C/C(Br)=C(/O)C(C)(O)O  76.7 ± 0.6  10.6 ± 0.6